Computed reactions, easiest found (electronic energies, gas phase; relative to separate molecules; products apart, ions in contact; machine-learned potential)

Reactions of COC=C=C(C)O
  CO/C=C/C(C)=O   barrier 36.8 ± 0.3 kcal/mol, ΔE -27.9 ± 0.3 kcal/mol  ([1,3] hydrogen shift)
  C#CC(C)=O.CO   barrier 44.2 ± 0.3 kcal/mol, ΔE +12.1 ± 0.3 kcal/mol  (loss of methanol)
  C#CC(C)O.C=O   barrier 58.2 ± 0.4 kcal/mol, ΔE +18.9 ± 0.3 kcal/mol  (loss of formaldehyde)
  COC#CC(C)=O.[H][H]   barrier 74.5 ± 0.3 kcal/mol, ΔE +33.7 ± 0.3 kcal/mol  (loss of hydrogen)
  C.COC=C=C=O   barrier 90.6 ± 0.3 kcal/mol, ΔE +5.4 ± 0.3 kcal/mol  (loss of methane)

Reactions of NCOC#CO
  C=N.O=C=CO   barrier 23.2 ± 0.4 kcal/mol, ΔE -6.9 ± 0.5 kcal/mol
  NCC(O)=C=O   barrier 35.6 ± 0.4 kcal/mol, ΔE -36.0 ± 0.5 kcal/mol  ([1,3] shift of a group)
  C=N.OC#CO   barrier 43.1 ± 0.5 kcal/mol, ΔE +22.2 ± 0.4 kcal/mol

Reactions of CC(=C=O)C(O)S
  CC(=C=O)C=O.S   barrier 36.0 ± 0.5 kcal/mol, ΔE +3.4 ± 0.5 kcal/mol  (loss of hydrogen sulfide)
  CC=C=O.OC=S   barrier 39.7 ± 0.5 kcal/mol, ΔE +10.4 ± 0.5 kcal/mol
  CC(=C=O)C=S.O   barrier 40.4 ± 0.5 kcal/mol, ΔE +2.3 ± 0.5 kcal/mol  (loss of water)
  C[C@H]1C(=O)S[C@H]1O   barrier 45.4 ± 0.6 kcal/mol, ΔE -19.6 ± 0.5 kcal/mol
  CC#CO.O=CS   barrier 49.0 ± 0.5 kcal/mol, ΔE +38.4 ± 0.5 kcal/mol
  CC=C=O.O=CS   barrier 58.5 ± 0.5 kcal/mol, ΔE +9.4 ± 0.5 kcal/mol
  C[C@H]1C(=O)O[C@@H]1S   barrier 62.9 ± 0.5 kcal/mol, ΔE -16.7 ± 0.5 kcal/mol

Reactions of CO/C=C(\C)O.ONC1=CCN1
  CO/C=C(\C)[O-].ONC1=[NH+]CC1   barrier 6.4 ± 0.8 kcal/mol, ΔE +1.1 ± 0.8 kcal/mol  (hydrogen transfer between molecules)
  COC[C@](C)(O)[C@@H]1CN=C1NO   barrier 30.2 ± 0.8 kcal/mol, ΔE -42.2 ± 0.8 kcal/mol  (addition)
  CO[C@H]([C@@H](C)O)[C@H]1CN/C1=N\O   barrier 30.8 ± 1.0 kcal/mol, ΔE -48.6 ± 0.8 kcal/mol  (addition)

Reactions of C=N/C(C)=C/P.CCN
  C/N=C(/C)[C@H](P)[C@H](C)N   barrier 46.3 ± 2.1 kcal/mol, ΔE -22.3 ± 0.6 kcal/mol  (addition)
  C/N=C(/C)C(P)CCN   barrier 57.3 ± 0.7 kcal/mol, ΔE -21.2 ± 0.6 kcal/mol  (addition)

Reactions of C[C@]12OCN(F)[C@@]1(C)O2
  CC1=NCOC(C)(F)O1   barrier 38.6 ± 0.6 kcal/mol, ΔE -72.4 ± 0.6 kcal/mol
  CC(=O)O/C(C)=N/CF   barrier 43.7 ± 0.7 kcal/mol, ΔE -63.6 ± 0.6 kcal/mol
  C[C@@]1(F)OCN2O[C@]21C   barrier 44.3 ± 0.6 kcal/mol, ΔE -22.5 ± 0.6 kcal/mol
  C[C@]12OC=N[C@@]1(C)O2.F   barrier 44.4 ± 0.7 kcal/mol, ΔE -43.7 ± 0.6 kcal/mol  (loss of hydrogen fluoride)
  C=C1OCN(F)C1(C)O   barrier 46.2 ± 0.7 kcal/mol, ΔE -3.9 ± 0.6 kcal/mol
  C=C1N(F)COC1(C)O   barrier 47.1 ± 0.6 kcal/mol, ΔE -4.8 ± 0.6 kcal/mol
  C[C@]12O[C@H](F)N[C@@]1(C)O2   barrier 50.5 ± 0.6 kcal/mol, ΔE -52.5 ± 0.6 kcal/mol